Addition, calculated (gas phase, electronic energies; relative to separate molecules; closed-shell steps only; machine-learned potential)

barrier, reaction energy in kcal/mol
FC1=CSCC1.NC1=C(S)C1 → N=C1C[C@@]1(S)[C@H]1SCC[C@@H]1F: 36.9 ± 0.8, -40.3 ± 0.8
C=NC(C)(S)Br.CC#CC(C)=O → C=NC(C)(Br)S/C(C)=C/C(C)=O: 47.3 ± 0.9, -35.8 ± 0.8
PCC1N=NO1.SC1=CC1Br → PC[C@@H]1[N-]N([C@@H]2C(=[SH+])[C@H]2Br)O1: 32.1 ± 2.1, 30.9 ± 2.1
N=CSC1CC1.O[C@@H]1C[C@H]1SS → N[C@H](O[C@@H]1C[C@H]1SS)SC1CC1: 33.5 ± 0.8, -12.2 ± 0.9
BN=C(C)N.FCCN=S → BNC(C)(N)S/N=C/CF: 18.1 ± 2.1, -35.9 ± 2.1
C#C/C=C/OC.OCC(F)(S)S → C=C(/C=C/OC)SC(F)(S)CO: 39.7 ± 2.2, -34.3 ± 0.8
CC#CC#CBr.CC(=O)/C=C/S → CC#C/C=C(\Br)C(C=S)C(C)=O: 28.7 ± 0.8, -38.8 ± 0.8
C=C(Cl)/C=C/C.N=C(N)S → C/C=C/C(C)(Cl)NC(=N)S: 44.8 ± 0.7, -15.7 ± 0.7
CC(=S)C1=CN1.N=C1C=NCO1 → C[C@@](S)(C1=CN1)[C@@H]1N=COC1=N: 28.1 ± 0.8, -21.4 ± 0.8
C/N=C(\Br)NO.SC1NC=CO1 → C=N[C@@](Br)(NO)[C@@H]1CO[C@H](S)N1: 36.1 ± 0.9, -15.5 ± 0.8
C=C=C=NC=S.SC=C=CCl → C=C=C/N=C\SSC=C=CCl: 25.6 ± 0.8, -33.8 ± 0.8
O=CC1COC1.OC1=CCNO1 → O=C1ONC[C@@H]1[C@@H](O)C1COC1: 3.9 ± 0.8, -42.0 ± 0.8
C=CSCCC.CC(C)(O)CF → CCCSCCC(F)C(C)(C)O: 90.0 ± 0.8, -24.8 ± 0.8